Lowest calculated barriers found (electronic energies, gas phase; products apart)

# CC1(C)CC([SiH3])O1

| product | reaction energy (kcal/mol) | barrier (kcal/mol) | kind |
|---|---|---|---|
| CC1(C)CC[SiH2]O1 | -58.4 ± 0.5 | 51.9 ± 0.5 |  |
| C=C[SiH3].CC(C)=O | +0.7 ± 0.5 | 54.4 ± 0.5 | retro-[2+2] cycloaddition |
| CC(C)(O)CC=[SiH2] | +6.5 ± 0.5 | 58.2 ± 0.5 |  |
| C=C(C)C.O=C[SiH3] | +15.1 ± 0.5 | 59.5 ± 0.5 | retro-[2+2] cycloaddition |
| C=C(C)CC(O)[SiH3] | -2.4 ± 0.5 | 59.7 ± 0.5 |  |
| CC(C)(O)/C=C/[SiH3] | -11.9 ± 0.5 | 91.6 ± 0.5 |  |
| CC(C)=CC(O)[SiH3] | -4.9 ± 0.5 | 98.2 ± 0.5 |  |


# C[C@]1(N)[C@H]2CS[C@H]21

| product | reaction energy (kcal/mol) | barrier (kcal/mol) | kind |
|---|---|---|---|
| C=CC(C)(N)C=S | -6.7 ± 0.5 | 37.7 ± 2.1 |  |
| CC(=N)C1CCS1 | -17.2 ± 0.5 | 57.5 ± 2.1 |  |
| C[C-]([NH3+])C1C=CS1 | +50.4 ± 0.5 | 70.7 ± 0.6 |  |


# C=C(P)C(C)(CN)N=N

| product | reaction energy (kcal/mol) | barrier (kcal/mol) | kind |
|---|---|---|---|
| C=C([PH-])C(C)(CN)N=[NH2+] | +27.6 ± 2.1 | 31.0 ± 2.1 | [1,5] hydrogen shift |
| C=C(P)/C(C)=N/N.C=N | +11.7 ± 0.6 | 35.4 ± 0.6 |  |
| C=C([PH-])C(C)(CN)[NH+]=N | +30.4 ± 2.1 | 36.7 ± 2.1 | [1,4] hydrogen shift |
| CC(=P)C(C)(CN)N=N | -1.8 ± 0.6 | 65.5 ± 0.7 | [1,3] hydrogen shift |